Loss of isocyanic acid, calculated (gas phase, electronic energies; products apart; closed-shell steps only; ±0.7 kcal/mol)

reaction energy, barrier in kcal/mol
- CC(C)C(C)OC#N → C=CC(C)C.N=C=O: -2.9, 33.7
- COC(C)(/C=N\C#N)N=C=O → COC(C)=C=NC#N.N=C=O: 31.2, 63.1
- C[C@@H]1CC[C@H](C(N)=O)C1 → CC1CCCC1.N=C=O: 17.8, 86.4
- C=C(C#CC(C)F)C(N)=O → C=CC#CC(C)F.N=C=O: 19.4, 91.8
- N#CO[C@@H]1CC(Br)=N[C@@H]1F → FC1C=CC(Br)=N1.N=C=O: -10.3, 35.6
- C=C(C#CC(C)F)C(N)=O → C=C=C=CC(C)F.N=C=O: 27.0, 67.0